[1,5] hydrogen shift: 7 computed examples (gas phase, electronic energies; closed-shell steps only; ±3 kJ/mol)

barrier in kJ/mol
CC1(C)C/C(=C\O)N=CP1 → CC1(C)CC(CO)=NC=P1: 198
CC(=C=N)/C(Br)=C(\C)C(C)C → C=C(/C(Br)=C(/C)C=N)C(C)C: 144
C=Cc1onc(S)c1C → C=c1c(S)no/c1=C/C: 197
C=C(C)/C(C)=C(/O)NO → CC(C)=C(C)/C(O)=N/O: 83
C=C(CC)C(=C=N)CF → CC/C(C)=C(\C#N)CF: 285
CCC(=C=O)C1=NC=CCC1 → CCC(=C=O)C1=CCCC=N1: 201
CC/C(C)=C(\C)N=N → C=C(CC)/C(C)=N\N: 188